Computed reactions, easiest found (gas phase, no zero-point energy; reactants and products apart)

**OC1=C=COCC1P**
* O=C1C=COCC1P, ΔE -212 ± 2 kJ/mol; barrier 87 ± 2 kJ/mol
* C#C/C(O)=C\P.C=O, ΔE 55 ± 2 kJ/mol; barrier 167 ± 3 kJ/mol
* C=CP.O=CC#CO, ΔE 83 ± 2 kJ/mol; barrier 199 ± 2 kJ/mol
* O[C@@]12C=COC[C@@H]1P2, ΔE -137 ± 2 kJ/mol; barrier 209 ± 2 kJ/mol
* C#C[C@@H](O)[C@@H](P)C=O, ΔE -48 ± 2 kJ/mol; barrier 235 ± 2 kJ/mol
* C#CC(=O)C(P)CO, ΔE -67 ± 2 kJ/mol; barrier 237 ± 2 kJ/mol

---

**CC1=CON1.O=CC1CCC1**
* CC1=NO[C@@H]1[C@H](O)C1CCC1, ΔE -144 ± 3 kJ/mol; barrier 83 ± 3 kJ/mol

---

**NCCC(=O)CC=S**
* NC/C=C(\O)CC=S, ΔE 22 ± 2 kJ/mol; barrier 199 ± 2 kJ/mol
* NCCC(=O)/C=C/S, ΔE -7 ± 2 kJ/mol; barrier 234 ± 2 kJ/mol
* C=CS.NCC=C=O, ΔE 129 ± 2 kJ/mol; barrier 234 ± 2 kJ/mol
* NCCC(=O)C1CS1, ΔE -6 ± 2 kJ/mol; barrier 242 ± 2 kJ/mol
* NCCC1(O)C=CS1, ΔE 40 ± 2 kJ/mol; barrier 244 ± 2 kJ/mol
* NC/C=C1/CCSO1, ΔE 59 ± 2 kJ/mol; barrier 244 ± 9 kJ/mol
* NCCC1=CC(S)O1, ΔE 104 ± 2 kJ/mol; barrier 267 ± 2 kJ/mol
* C=N.CC(=O)CC=S, ΔE 94 ± 2 kJ/mol; barrier 429 ± 2 kJ/mol